Reactions found by calculation (gas phase, no zero-point energy; relative to separate molecules)

reactant: O=C1C=CC(=O)[C:2]([SiH3])=[CH:1]1.O[c:3]1cc[cH:4]cc1
product: O=C1C=CC(=O)[C@@:2]2([SiH3])[C@@H:1]1[C@@:3]1(O)C=C[C@@H:4]2C=C1
bonds: formed C1–C3, C2–C4
reaction energy: 7.9 ± 1.1 kcal/mol
barrier: 24.4 ± 1.1 kcal/mol

reactant: O=C1C=CC(=O)[C:2]([SiH3])=[CH:1]1.c1cc[cH:4]c([OH:3])c1
product: O=C1C=CC(=O)[C@:2]([SiH3])([C@@H:4]2C=CC=CC2=[O:3])[CH2:1]1
bonds: broken O3–H5; formed C1–H5, C2–C4
reaction energy: -0.1 ± 1.1 kcal/mol
barrier: 32.6 ± 1.1 kcal/mol

reactant: COC1=CC(=O)[CH:2]=[CH:1]C1=O.c1cc[cH:4]c([OH:3])c1
product: COC1=CC(=O)[CH2:2][C@@H:1]([C@H:4]2C=CC=CC2=[O:3])C1=O
bonds: broken O3–H5; formed C1–C4, C2–H5
reaction energy: 0.0 ± 0.7 kcal/mol
barrier: 38.6 ± 0.7 kcal/mol

reactant: O=C1C=CC(=O)[CH:2]=[CH:1]1.c1cc[cH:4]c([OH:3])c1
product: O=C1C=CC(=O)[CH2:2][C@H:1]1[C@@H:4]1C=CC=CC1=[O:3]
bonds: broken O3–H5; formed C1–C4, C2–H5
reaction energy: -2.4 ± 0.6 kcal/mol
barrier: 32.1 ± 0.6 kcal/mol

reactant: O=C1C=CC(=O)[CH:2]=[CH:1]1.c1ccc([OH:3])cc1
product: O=C1C=CC(=O)[CH:2]([O:3]c2ccccc2)[CH2:1]1
bonds: broken O3–H4; formed C1–H4, C2–O3
reaction energy: -8.4 ± 0.6 kcal/mol
barrier: 51.7 ± 0.6 kcal/mol

reactant: CS(C1=[CH:1]C(=O)C=CC1=O)=[O:2].[CH2:3]=[PH:4]
product: C[S+]1C2=C([O-])C=CC(=O)[CH:1]2[CH2:3][PH:4][O:2]1
bonds: formed C1–C3, O2–P4
reaction energy: -29.1 ± 0.9 kcal/mol
barrier: 18.1 ± 0.9 kcal/mol

reactant: CS(C1=[CH:1]C(=O)C=CC1=O)=[O:2].[CH2:3]=[PH:4]
product: C[S+]1C2=C([O-])C=CC(=O)[CH:1]2[PH:4][CH2:3][O:2]1
bonds: formed C1–P4, O2–C3
reaction energy: -9.5 ± 0.9 kcal/mol
barrier: 22.3 ± 0.9 kcal/mol

reactant: CS(=O)C1=CC(=O)[CH:2]=CC1=[O:1].[CH2:3]=[PH:4]
product: CS(=O)C1=CC(=O)[CH:2]2C=C1[O:1][PH:4][CH2:3]2
bonds: formed O1–P4, C2–C3
reaction energy: 11.2 ± 0.9 kcal/mol
barrier: 33.3 ± 2.2 kcal/mol

reactant: CS(=O)C1=[CH:2]C(=O)C=CC1=[O:1].[CH2:3]=[PH:4]
product: CS(=O)C1=C2C=CC(=O)[CH:2]1[PH:4][CH2:3][O:1]2
bonds: formed O1–C3, C2–P4
reaction energy: 23.1 ± 1.0 kcal/mol
barrier: 35.7 ± 0.9 kcal/mol

reactant: CSC1=[CH:2]C(=O)[CH:1]=CC1=O.[CH2:3]=[PH:4]
product: C/[S+]=C1\C([O-])=C[C@H:1]2C(=O)[C@@H:2]1[CH2:3][PH:4]2
bonds: formed C1–P4, C2–C3
reaction energy: -2.5 ± 2.2 kcal/mol
barrier: 19.3 ± 0.8 kcal/mol

reactant: CSC1=CC(=O)[CH:2]=CC1=[O:1].[CH2:3]=[PH:4]
product: CSC1=CC(=O)[CH:2]2C=C1[O:1][PH:4][CH2:3]2
bonds: formed O1–P4, C2–C3
reaction energy: 13.9 ± 0.9 kcal/mol
barrier: 33.8 ± 0.9 kcal/mol

reactant: CS[C:2]1=CC(=[O:1])C=CC1=O.[CH2:3]=[PH:4]
product: CS[C:2]12C=C(C=CC1=O)[O:1][CH2:3][PH:4]2
bonds: formed O1–C3, C2–P4
reaction energy: 27.4 ± 0.9 kcal/mol
barrier: 37.7 ± 2.2 kcal/mol

reactant: CSC1=CC(=[O:2])C=[CH:1]C1=O.[CH2:3]=[PH:4]
product: CSC1=CC2=C[CH:1](C1=O)[PH:4][CH2:3][O:2]2
bonds: formed C1–P4, O2–C3
reaction energy: 25.6 ± 0.8 kcal/mol
barrier: 39.6 ± 0.8 kcal/mol

reactant: C=[PH:3].O=C1C(B(O)O)=CC(=O)[CH:2]=[CH:1]1
product: C=[P:3][CH:1]1C(=O)C(B(O)O)=CC(=O)[CH2:2]1
bonds: broken P3–H4; formed C1–P3, C2–H4
reaction energy: -23.8 ± 0.9 kcal/mol
barrier: 25.2 ± 0.9 kcal/mol

reactant: O=C1C=C(B(O)O)C(=[O:1])C=[CH:2]1.[CH2:3]=[PH:4]
product: O=C1C=C(B(O)O)C2=C[CH:2]1[CH2:3][PH:4][O:1]2
bonds: formed O1–P4, C2–C3
reaction energy: 15.0 ± 0.9 kcal/mol
barrier: 34.3 ± 1.0 kcal/mol

reactant: N[CH2:2]C1=[CH:1]C(=O)C=CC1=O.[CH2:3]=[PH:4]
product: N/[CH:2]=C1/C(=O)C=CC(=O)[CH:1]1[PH:4][CH3:3]
bonds: broken C2–H5; formed C1–P4, H5–C3
reaction energy: -38.1 ± 0.8 kcal/mol
barrier: 15.6 ± 0.8 kcal/mol

reactant: C=[PH:3].NC[C:2]1=[CH:1]C(=O)C=CC1=O
product: C=[P:3][C@@H:1]1C(=O)C=CC(=O)[C@H:2]1CN
bonds: broken P3–H4; formed C1–P3, C2–H4
reaction energy: -21.4 ± 0.8 kcal/mol
barrier: 24.9 ± 0.9 kcal/mol

reactant: NCC1=CC(=O)[CH:2]=CC1=[O:1].[CH2:3]=[PH:4]
product: NCC1=CC(=O)[CH:2]2C=C1[O:1][CH2:3][PH:4]2
bonds: formed O1–C3, C2–P4
reaction energy: 23.9 ± 0.9 kcal/mol
barrier: 36.3 ± 0.8 kcal/mol

reactant: O=C1C=CC(=[O:1])C([SH:3])=[CH:2]1.[CH2:4]=[PH:5]
product: O=C1C=CC([OH:1])=C2[CH:2]1[CH2:4][PH:5][S:3]2
bonds: broken S3–H6; formed O1–H6, C2–C4, S3–P5
reaction energy: -46.2 ± 0.8 kcal/mol
barrier: 11.0 ± 0.8 kcal/mol

reactant: O=C1C=CC(=O)[CH:1]=C1[SH:2].[CH2:3]=[PH:4]
product: O=C1C=CC(=O)[CH:1]([CH2:3][PH2:4])C1=[S:2]
bonds: broken S2–H5; formed C1–C3, H5–P4
reaction energy: -14.5 ± 0.8 kcal/mol
barrier: 18.3 ± 0.8 kcal/mol

reactant: O=C1C=CC(=O)C([SH:1])=C1.[CH2:2]=[PH:3]
product: O=C1C=CC(=O)C([S:1][PH:3][CH3:2])=C1
bonds: broken S1–H4; formed S1–P3, H4–C2
reaction energy: -37.5 ± 0.8 kcal/mol
barrier: 31.4 ± 0.8 kcal/mol

reactant: O=C1C=C(S)C(=[O:1])C=[CH:2]1.[CH2:3]=[PH:4]
product: O=C1C=C(S)C2=C[CH:2]1[CH2:3][PH:4][O:1]2
bonds: formed O1–P4, C2–C3
reaction energy: 11.4 ± 0.8 kcal/mol
barrier: 32.7 ± 2.2 kcal/mol

reactant: O=C1C=CC(=[O:1])C(S)=[CH:2]1.[CH2:3]=[PH:4]
product: O=C1C=CC2=C(S)[CH:2]1[PH:4][CH2:3][O:1]2
bonds: formed O1–C3, C2–P4
reaction energy: 23.6 ± 0.9 kcal/mol
barrier: 36.1 ± 0.8 kcal/mol